Computed reactant, transition state and product (gas phase, electronic energies; machine-learned potential, ±0.4 kcal/mol)

FC1C=CS1 → F/C=C/C=S (ring opening)

Start (Å)
F -1.239 -0.573 -1.559
C -0.200 0.034 -0.921
C 0.335 -0.652 0.299
C 0.160 0.343 1.177
S -0.661 1.507 0.119
H 0.544 0.318 -1.662
H 0.798 -1.622 0.386
H 0.450 0.489 2.205

Saddle point (Å), 19.3 kcal/mol above the start
F -0.865 -0.959 -1.813
C -0.165 -0.189 -0.995
C 0.184 -0.645 0.296
C 0.196 0.462 1.106
S -0.685 1.726 0.397
H 0.401 0.559 -1.529
H 0.401 -1.675 0.535
H 0.721 0.565 2.046

Product (Å), -5.2 kcal/mol from the start
F -0.213 -1.440 -1.921
C -0.202 -0.388 -1.109
C 0.164 -0.511 0.170
C 0.188 0.614 1.088
S -0.195 2.161 0.763
H -0.508 0.532 -1.584
H 0.451 -1.485 0.539
H 0.502 0.361 2.097

Changing bonds at start, saddle and product (Å; atoms numbered as listed): C2–S5 1.86, 2.42, 3.16